Loss of ethanol, calculated (gas phase, electronic energies; products apart; closed-shell steps only)

(reaction energy; kJ/mol)
C=C(/C=C/C)OCC → C#C/C=C/C.CCO: 149 ± 1
CCO[C@@](C)(CC)[C@H](C)Cl → C=C(CC)C(C)Cl.CCO: 69 ± 3
CC(O)N(C=S)C(CN)CN → CCO.NCC(CN)N=C=S: 68 ± 3
CCOSCC → CC=S.CCO: 29 ± 2
CC[N+](=N\O)/C(N=O)=N\S[O-] → CCO.N#[N+]/C(N=O)=N\S[O-]: -73 ± 3
C=C=C1CC1(C)OCC → C=C=C1CC1=C.CCO: 115 ± 2